Calculated relative energies of isomers, kJ/mol (electronic energies, gas phase; best shapes found; machine-learned potential)

CCC1CC=[O+]C1 < C=[O+][C@H]1C[C@@H]1CC < CC[CH+]CC1CO1
0, 170 ± 1, 220 ± 1

---

CCC1=C(N)CPCO1 < C=PCC(N)C(=O)CC < C=PC/C(N)=C(\O)CC < CC=C=C(N)CPCO < CCC1=C([NH3+])[CH-]PCO1
0, 4 ± 3, 40 ± 3, 115 ± 3, 240 ± 3

---

O=C(O)CCCF < OC(O)=CCCF < OC1(O)CCC1F
0, 111 ± 2, 117 ± 2

---

C1CC2COCN(C1)C2 < C1CC2CCOCN2C1 < C=CCN1CCCOC1 < C=CCN(CO)CC=C < C=CCNCOCC=C < C=CC[N+](=C)CCC[O-]
0, 4 ± 3, 85 ± 3, 140 ± 3, 158 ± 3, 321 ± 3